Calculated barriers (gas phase, electronic energies; ±0.02 eV)

From C=C(Br)COC(=N)N
1. C=C(Br)CNC(N)=O; barrier 1.68 eV  ([3,3] sigmatropic shift)
2. C=C(Br)C[NH2+]C(=N)[O-]; barrier 2.00 eV  ([3,3] sigmatropic shift)
3. C=C(Br)CO.N=C=N; barrier 2.55 eV
4. CC1(Br)COC(=N)N1; barrier 2.69 eV
5. Br.C#CCOC(=N)N; barrier 3.25 eV  (loss of hydrogen bromide)